Lowest calculated barriers found (electronic energies, gas phase; relative to the pair in contact; products in contact; ±0.04 eV)

reactant: Nc1ccc(CN=C=S)cc1.[NH4+]
product: N.[NH3+]c1ccc(CN=C=S)cc1
barrier: 0.22 eV
reaction energy: 0.18 eV